Calculated reactions, lowest barriers found (gas phase, no zero-point energy; reactants and products apart; closed-shell steps only)

reaction, reaction energy, barrier (kJ/mol)
NC1=CCCP1 -> NC1=PCC=C1.[H][H] | 96 ± 2 | 198 ± 2
NC1=CCCP1 -> NC1=PCCC1 | -25 ± 2 | 261 ± 2
NC1=CCCP1 -> [NH3+]C1=CCC[P-]1 | 205 ± 2 | 272 ± 2
NC1=CCCP1 -> N=C1CCCP1 | -8 ± 2 | 285 ± 2
NC1=CCCP1 -> [NH-]C1=CCC[PH2+]1 | 203 ± 2 | 310 ± 2
NC1=CCCP1 -> C=C/C(N)=P\C | 55 ± 2 | 371 ± 2
NC1=CCCP1 -> N=C=CCCP | 114 ± 2 | 379 ± 2
NC1=CCCP1 -> N=C1C=CCP1.[H][H] | 121 ± 2 | 384 ± 2
C=CO/N=C\Cl.CNC(C)SO -> CN[C@H](C)SO[C@H](C)O/N=C\Cl | -103 ± 4 | 183 ± 4
C=CO/N=C\Cl.CNC(C)SO -> C=CON[C@H](Cl)OS[C@H](C)NC | -36 ± 4 | 194 ± 4
CCC(C)(N)N(C)S -> CCC(C)=N.CNS | 57 ± 2 | 233 ± 2
CCC(C)(N)N(C)S -> C=C(N)CC.CNS | 75 ± 2 | 246 ± 2
CCC(C)(N)N(C)S -> C=C(CC)N(C)S.N | 60 ± 2 | 310 ± 2
CCC(C)(N)N(C)S -> C/C=C(/C)N(C)S.N | 70 ± 2 | 325 ± 2
CCC(C)(N)N(C)S -> C.CCC(=N)N(C)S | 29 ± 2 | 368 ± 3
CCC(C)(N)N(C)S -> CC.CC(=N)N(C)S | 34 ± 2 | 401 ± 2
C=C=C1C(=N)N1C -> C=C=C(C#[NH+])[N-]C | 68 ± 2 | 133 ± 2
C=C=C1C(=N)N1C -> CC#CN(C)C#N | -127 ± 2 | 165 ± 2